Calculated reactions, lowest barriers found (electronic energies, gas phase; reactants and products apart; closed-shell steps only; machine-learned potential)

[BH3-]C1C=CC(=[NH2+])O1
- BC/C=C\C(N)=O: energy change -0.92 ± 0.02 eV; barrier 1.01 ± 0.02 eV
- B[C@@H]1C=C[C@@H](N)O1: energy change 0.00 ± 0.02 eV; barrier 1.10 ± 0.02 eV


C/C=C(/F)C(S)(Br)CC
- Br.C/C=C(/F)C(=S)CC: energy change 0.43 ± 0.03 eV; barrier 1.28 ± 0.03 eV
- Br.C=C/C(F)=C(\S)CC: energy change 0.46 ± 0.03 eV; barrier 1.63 ± 0.03 eV
- CCC(=S)C(F)(Br)CC: energy change -0.37 ± 0.03 eV; barrier 2.00 ± 0.03 eV
- C=C.CC/C(F)=C(/S)Br: energy change 1.04 ± 0.03 eV; barrier 2.74 ± 0.03 eV


CCC(C)(O)C(C)(C)F
- C=C(C)C(C)(O)CC.F: energy change 0.85 ± 0.03 eV; barrier 2.28 ± 0.03 eV
- C=C(CC)C(C)(C)F.O: energy change 0.73 ± 0.03 eV; barrier 3.06 ± 0.03 eV
- C/C=C(/C)C(C)(C)F.O: energy change 0.77 ± 0.03 eV; barrier 3.26 ± 0.03 eV
- C.CCC(=O)C(C)(C)F: energy change 0.36 ± 0.03 eV; barrier 3.81 ± 0.03 eV
- CC.CC(=O)C(C)(C)F: energy change 0.47 ± 0.03 eV; barrier 3.95 ± 0.03 eV


N=C=C=CF.ON1SC1S
- N#C/C=C/F.O.S=CN=S: energy change -2.10 ± 0.09 eV; barrier 0.48 ± 0.03 eV


C[C@@H]1[C@@H]2N(C)[C@]12CN
- C=N[C@@]1(CN)C[C@H]1C: energy change -1.52 ± 0.02 eV; barrier 3.23 ± 0.02 eV


F/C(S)=C1\CC=CO1
- F[C@@H]1S[C@]12CC=CO2: energy change -0.09 ± 0.02 eV; barrier 1.93 ± 0.02 eV
- F.S=C=C1CC=CO1: energy change 0.78 ± 0.02 eV; barrier 2.33 ± 0.02 eV
- FC(=S)C1CC=CO1: energy change -0.29 ± 0.02 eV; barrier 3.03 ± 0.02 eV
- O=CC1C/C1=C(\F)S: energy change 0.75 ± 0.02 eV; barrier 3.15 ± 0.02 eV
- O=C/C=C\C=C(\F)S: energy change -0.11 ± 0.03 eV; barrier 3.57 ± 0.02 eV


CSC(=S)C1CN1O
- CS/C(S)=C\CN=O: energy change 0.25 ± 0.02 eV; barrier 1.95 ± 0.02 eV
- CS[C@@]1(S)ON2C[C@@H]21: energy change 0.86 ± 0.02 eV; barrier 2.47 ± 0.03 eV
- CSC(=S)C1=NC1.O: energy change -0.45 ± 0.02 eV; barrier 2.80 ± 0.02 eV
- CSC(=S)C1C=N1.O: energy change -0.55 ± 0.03 eV; barrier 2.86 ± 0.03 eV


CC1(N)C2=C1C2.COC1=CSN1C=O
- COC12[CH-][S+]1N2C(O)NC1(C)C2=C1C2: energy change -0.21 ± 0.04 eV; barrier 1.72 ± 0.04 eV


C/C=C(/[SiH3])S.COC1NCO1
- CO[C@@H]1OCN1[C@H](C)[C@H]([SiH3])S: energy change -0.65 ± 0.03 eV; barrier 2.01 ± 0.03 eV


CC1(C(=O)O)CP1
- CC1=C(O)OPC1: energy change 0.14 ± 0.02 eV; barrier 1.89 ± 0.02 eV
- CC1(CP)OC1=O: energy change 1.28 ± 0.02 eV; barrier 2.15 ± 0.02 eV
- CC1=CPC1(O)O: energy change 1.33 ± 0.02 eV; barrier 2.91 ± 0.02 eV


CN[C@@]1(C)N[C@@]1(C)[SiH](C)C
- CN/C(C)=C(/C)N[SiH](C)C: energy change -1.22 ± 0.03 eV; barrier 1.44 ± 0.03 eV
- CN/C(C)=[NH+]/[C-](C)[SiH](C)C: energy change 0.94 ± 0.03 eV; barrier 1.58 ± 0.03 eV
- CN/C(C)=N/C(C)[SiH](C)C: energy change -0.84 ± 0.03 eV; barrier 2.67 ± 0.03 eV
- C=C([SiH](C)C)C(C)(N)NC: energy change -0.43 ± 0.03 eV; barrier 2.92 ± 0.03 eV
- C=C1NC1(C)[SiH](C)C.CN: energy change 1.29 ± 0.03 eV; barrier 3.26 ± 0.03 eV
- C/N=C(\C)NC(C)[SiH](C)C: energy change -0.76 ± 0.03 eV; barrier 3.49 ± 0.03 eV


NCC(Br)(CS)C(=O)F
- C=N.O/C(F)=C(\Br)CS: energy change 1.95 ± 0.03 eV; barrier 1.99 ± 0.03 eV
- F.O=C1NCC1(Br)CS: energy change 0.51 ± 0.03 eV; barrier 2.02 ± 0.03 eV
- F.NCC1(Br)CSC1=O: energy change 0.40 ± 0.03 eV; barrier 2.07 ± 0.03 eV
- C=N.O/C(F)=C(/Br)CS: energy change 2.00 ± 0.03 eV; barrier 2.15 ± 0.03 eV
- NC[C@@]1(Br)CS[C@]1(O)F: energy change 0.48 ± 0.03 eV; barrier 2.28 ± 0.03 eV
- Br.N/C=C(/CS)C(=O)F: energy change 0.14 ± 0.03 eV; barrier 2.41 ± 0.03 eV
- Br.N/C=C(\CS)C(=O)F: energy change 0.16 ± 0.03 eV; barrier 2.65 ± 0.09 eV
- C=S.NCC(Br)C(=O)F: energy change 1.23 ± 0.03 eV; barrier 3.77 ± 0.03 eV
- NCC(F)(Br)CS.[C-]#[O+]: energy change 0.55 ± 0.03 eV; barrier 4.21 ± 0.03 eV